Calculated reaction path (electronic energies, gas phase; ±3 kJ/mol)

C/N=C(\NC)N(C)NC → CNC1(NC)N(C)N1C

Reactant (Å):
C 1.4 1.7 1.2
N 0.5 1.2 0.2
C -0.0 0.0 0.3
N 0.3 -1.0 1.2
C 1.7 -1.3 1.5
N -1.0 -0.4 -0.6
C -2.3 -0.8 0.0
N -1.3 0.6 -1.6
C -0.4 0.4 -2.7
H 2.4 1.4 0.9
H 1.4 2.8 1.1
H 1.2 1.4 2.2
H -0.2 -1.8 1.0
H 1.8 -2.3 1.9
H 2.3 -1.2 0.6
H 2.1 -0.6 2.2
H -2.8 0.1 0.5
H -2.9 -1.2 -0.7
H -2.1 -1.5 0.8
H -1.1 1.5 -1.2
H -0.6 -0.5 -3.2
H -0.6 1.2 -3.4
H 0.6 0.5 -2.4

Transition state (Å), 201 kJ/mol above it:
C 0.9 1.8 1.4
N 0.4 1.1 0.2
C -0.1 -0.1 0.2
N 0.7 -1.1 0.7
C 2.1 -1.0 1.0
N -1.3 -0.5 -0.5
C -2.4 -0.1 0.3
N -1.2 0.3 -1.7
C -0.4 -0.5 -2.7
H 2.0 2.0 1.3
H 0.3 2.7 1.6
H 0.8 1.1 2.2
H 0.2 -2.0 0.6
H 2.6 -2.0 0.7
H 2.5 -0.2 0.5
H 2.2 -0.9 2.1
H -2.5 1.0 0.4
H -3.3 -0.4 -0.3
H -2.5 -0.6 1.3
H -0.2 1.6 -0.5
H -0.9 -1.5 -2.9
H -0.4 0.1 -3.6
H 0.6 -0.7 -2.4

Product (Å), at 47 kJ/mol:
C 0.2 1.4 2.0
N 0.2 1.3 0.6
C 0.0 0.0 0.0
N 1.2 -0.8 0.3
C 2.4 -0.4 -0.3
N -1.2 -0.7 -0.1
C -2.4 -0.1 0.5
N -0.7 0.0 -1.3
C -0.2 -0.9 -2.3
H 1.0 0.8 2.4
H 0.3 2.4 2.3
H -0.7 0.9 2.5
H 0.9 -1.8 0.1
H 3.2 -1.1 0.1
H 2.4 -0.3 -1.4
H 2.7 0.6 0.1
H -2.4 1.0 0.5
H -3.2 -0.4 -0.2
H -2.6 -0.5 1.5
H -0.5 1.9 0.2
H -1.1 -1.2 -2.8
H 0.4 -0.3 -3.0
H 0.3 -1.7 -1.9

Changing bonds at start, saddle and product (Å; atoms numbered as listed): N8–H20 1.02, 2.05, 2.38; N2–H20 2.13, 1.02, 1.01; C3–N8 2.38, 2.19, 1.45


C/N=C(/C)C1ON=C1Br → C/N=C(C)\C=C(/Br)N=O (ring opening)

Reactant (Å):
C -1.2 -1.7 0.5
N -0.4 -0.7 1.3
C 0.1 0.3 0.7
C 0.9 1.3 1.5
C 0.0 0.7 -0.8
O -1.2 0.5 -1.5
N -0.5 -0.3 -2.5
C 0.6 -0.1 -1.8
Br 2.3 -0.8 -2.2
H -0.6 -2.6 0.5
H -2.0 -1.9 1.1
H -1.5 -1.4 -0.5
H 0.4 2.3 1.5
H 1.0 0.9 2.5
H 1.9 1.5 1.0
H 0.3 1.8 -0.9

Transition state (Å), 128 kJ/mol above it:
C -0.9 -1.7 0.6
N -0.1 -0.7 1.3
C 0.3 0.3 0.7
C 1.1 1.4 1.5
C -0.1 0.7 -0.7
O -1.7 0.5 -2.0
N -0.7 0.0 -2.7
C 0.3 -0.1 -1.8
Br 1.8 -1.1 -2.0
H -0.4 -2.6 0.6
H -1.8 -1.9 1.3
H -1.3 -1.4 -0.4
H 0.5 2.3 1.5
H 1.3 1.0 2.5
H 2.0 1.5 1.0
H -0.3 1.7 -0.9

Product (Å), at 3 kJ/mol:
C -0.6 -1.9 0.9
N 0.2 -0.8 1.4
C 0.3 0.3 0.8
C 1.1 1.4 1.3
C -0.3 0.6 -0.6
O -1.5 1.1 -2.9
N -0.5 0.5 -3.0
C 0.0 0.1 -1.7
Br 1.4 -1.2 -1.9
H 0.0 -2.7 0.7
H -1.3 -2.2 1.7
H -1.2 -1.7 -0.0
H 0.5 2.3 1.4
H 1.4 1.1 2.3
H 1.9 1.7 0.7
H -1.1 1.4 -0.6

Changing bonds at start, saddle and product (Å; atoms numbered as listed): C5–O6 1.46, 2.10, 2.69


CC[C@@]1(F)C(C)=C2C[C@@H]1CO2 → CC[C@]1(F)[C@@H]2CC(=O)[C@@]1(C)C2 ([1,3] shift of a group)

Reactant (Å):
C 1.6 -0.3 -2.3
C 0.5 0.6 -1.7
C -0.2 -0.0 -0.5
F -0.8 -1.2 -1.0
C 0.6 -0.4 0.7
C 0.9 -1.9 1.0
C 0.2 0.5 1.7
C -0.3 1.7 1.0
C -1.3 0.8 0.2
C -1.9 0.0 1.4
O -0.9 0.0 2.5
H 2.4 -0.4 -1.5
H 2.0 0.2 -3.2
H 1.2 -1.2 -2.6
H -0.3 0.8 -2.5
H 0.9 1.6 -1.5
H -0.0 -2.4 1.3
H 1.6 -2.0 1.8
H 1.2 -2.4 0.1
H 0.4 2.3 0.4
H -0.8 2.4 1.7
H -2.0 1.3 -0.4
H -2.8 0.5 1.8
H -2.1 -1.0 1.1

Transition state (Å), 85 kJ/mol above it:
C 1.6 -0.2 -2.2
C 0.5 0.7 -1.7
C -0.2 -0.0 -0.5
F -0.7 -1.2 -1.0
C 0.7 -0.4 0.7
C 1.0 -1.8 1.0
C 0.1 0.5 1.7
C -0.4 1.7 1.1
C -1.3 0.9 0.2
C -2.2 0.1 1.1
O -0.6 -0.0 2.6
H 2.4 -0.4 -1.5
H 2.1 0.3 -3.1
H 1.3 -1.2 -2.6
H -0.2 0.9 -2.4
H 0.9 1.6 -1.4
H 0.0 -2.3 1.3
H 1.7 -1.9 1.8
H 1.3 -2.3 0.1
H 0.3 2.3 0.6
H -0.9 2.3 1.8
H -1.9 1.4 -0.6
H -2.9 0.7 1.7
H -2.4 -1.0 1.0

Product (Å), at -269 kJ/mol:
C 2.0 -0.4 -1.6
C 0.9 0.6 -1.4
C -0.3 0.1 -0.7
F -0.9 -0.9 -1.6
C -0.3 -0.5 0.7
C 0.3 -1.8 1.1
C 0.2 0.7 1.4
C -0.7 1.9 0.8
C -1.4 1.0 -0.2
C -1.9 -0.2 0.7
O 1.0 0.8 2.3
H 2.4 -0.7 -0.7
H 2.8 -0.0 -2.2
H 1.6 -1.3 -2.1
H 0.6 1.0 -2.4
H 1.3 1.5 -0.8
H -0.5 -2.6 1.3
H 0.9 -1.7 2.0
H 0.9 -2.2 0.3
H -0.1 2.6 0.4
H -1.3 2.3 1.6
H -2.1 1.5 -0.8
H -2.3 0.0 1.7
H -2.4 -1.0 0.2

Changing bonds at start, saddle and product (Å; atoms numbered as listed): C10–O11 1.48, 2.15, 3.43; C5–C10 2.64, 2.89, 1.57